[1,3] hydrogen shift: 6 computed examples (electronic energies, gas phase; closed-shell steps only; ±0.6 kcal/mol)

barrier, reaction energy in kcal/mol
CC(=O)CC(N)OC(F)(F)F>>C=C(O)CC(N)OC(F)(F)F  71.7  +10.9
CC(=O)C(N)CF>>C/C(O)=C(\N)CF  65.8  +10.5
C#C[C@H]1C[C@@H]1N(C)C>>[CH-]=C=C1CC1[NH+](C)C  62.8  +56.9
NC(=O)[C@H]1C[C@@H]1[C@@H]1CO1>>N=C(O)[C@H]1C[C@@H]1[C@@H]1CO1  45.6  +12.5
CC(=O)CC(N)NC(C)=O>>C=C(O)NC(N)CC(C)=O  68.0  +23.8
CC(=O)CC(N)C1CC1>>C=C(O)CC(N)C1CC1  72.5  +12.1